Isomers, calculated energies in kJ/mol (gas phase, electronic energies; best shapes found; ±2 kJ/mol)

isomer,energy
NC/C=C\C=C\c1ccco1,0
NCC1C=C(c2ccco2)C1,39
NC[C@H]1[C@@H]2[C@@H](c3ccco3)[C@H]12,129
C=C=CC(=O)[C@@H]1[C@H]2[C@H](CN)[C@@H]12,243

---

isomer,energy
C=C/C=C\CF,0
F/C=C/C1CC1,32
C=C[C@H]1C[C@H]1F,40
FCC1[C@@H]2C[C@@H]12,106